Isomers by computed energy, kJ/mol (electronic energies, gas phase; best shapes found; ±1.8 kJ/mol)

isomer,energy
C=C(S)N=C=S,0
S=C=NCC=S,14
S=C1CNC1=S,51
S=C1CN=C1S,87
S=C1N=CC1S,104
C=NC(S)=C=S,109
S=C1N2CC12S,180